Reactions found by calculation (gas phase, no zero-point energy; products apart; ±1.6 kJ/mol)

C=C(OC)C1=C[CH2:1][C:2]1=O → C=C(OC)C(C=[CH2:1])=[C:2]=O (ring opening): broken C1–C2; ΔE = 7 kJ/mol   Ea = 127 kJ/mol

C=[C:1](C1=C[CH2:3]C1=O)[O:2]C → C=[C:1]=C1C=[CH:3]C1=O.C[OH:2] (loss of methanol): broken C1–O2, C3–H4; formed O2–H4; ΔE = 161 kJ/mol   Ea = 397 kJ/mol